Calculated start, saddle point and product (electronic energies, gas phase; ±0.4 kcal/mol)

C#CCC/C=C/C(=C)C → C=C=CC(C=C)C(=C)C ([3,3] sigmatropic shift)

Start (Å)
C -0.9 -0.1 -0.2
C 0.1 0.8 -0.5
C 0.3 2.1 0.2
C -1.2 -1.3 -0.9
C -0.2 -1.8 -2.0
C -2.2 -2.1 -0.6
C 1.6 2.1 1.0
C 1.6 1.1 2.1
C 1.5 0.3 3.1
H -1.7 0.2 0.5
H 0.8 0.5 -1.2
H -0.5 2.3 0.9
H 0.4 2.9 -0.5
H -0.5 -2.8 -2.4
H -0.1 -1.1 -2.8
H 0.8 -1.9 -1.5
H -2.9 -1.7 0.2
H -2.4 -3.0 -1.1
H 1.8 3.1 1.4
H 2.5 1.8 0.4
H 1.5 -0.4 3.9

Saddle point (Å), 38.4 kcal/mol above the start
C -0.6 0.0 0.2
C -0.1 1.0 -0.8
C 0.1 2.3 -0.4
C -0.8 -1.4 -0.3
C 0.2 -2.0 -1.2
C -1.9 -2.1 0.2
C 1.4 2.2 0.9
C 1.3 1.1 1.6
C 0.6 -0.0 1.4
H -1.5 0.4 0.7
H 0.5 0.6 -1.7
H -0.7 2.7 0.3
H 0.5 3.0 -1.1
H 0.1 -3.1 -1.3
H 0.2 -1.6 -2.2
H 1.2 -1.9 -0.7
H -2.6 -1.6 0.8
H -2.0 -3.1 -0.1
H 1.2 3.2 1.4
H 2.3 2.3 0.3
H 0.6 -1.0 1.9

Product (Å), +5.2 kcal/mol from the start
C -0.6 0.2 0.3
C -0.3 1.2 -0.7
C -1.2 2.1 -1.1
C -0.8 -1.2 -0.2
C 0.4 -1.8 -1.0
C -1.9 -1.9 0.1
C 2.6 1.7 1.3
C 1.6 0.9 1.4
C 0.5 0.2 1.4
H -1.5 0.4 0.9
H 0.6 1.1 -1.3
H -2.2 2.2 -0.6
H -1.0 2.8 -1.9
H 0.2 -2.8 -1.3
H 0.5 -1.2 -1.9
H 1.3 -1.8 -0.5
H -2.7 -1.5 0.6
H -2.0 -2.9 -0.3
H 2.6 2.7 1.8
H 3.5 1.4 0.8
H 0.4 -0.5 2.2

Bond lengths, start to saddle to product (Å; atoms in order): C3-C7 1.54, 1.85, 4.55; C1-C9 4.13, 1.72, 1.52


O=C(O)CC(=O)Oc1ccccc1 → C=C(O)Oc1ccccc1.O=C=O (loss of carbon dioxide)

Start (Å)
O 0.3 1.1 1.3
C 1.1 0.4 0.7
C 2.6 0.5 1.0
C 3.1 1.7 1.6
O 4.3 2.0 1.5
O 2.3 2.5 2.2
O 0.8 -0.5 -0.3
C -0.5 -0.6 -0.6
C -1.3 0.4 -1.2
C -2.6 0.1 -1.6
C -3.1 -1.1 -1.5
C -2.3 -2.2 -0.9
C -1.0 -1.9 -0.5
H 2.8 -0.3 1.7
H 3.2 0.2 0.1
H 1.4 2.2 2.1
H -0.8 1.4 -1.2
H -3.1 1.0 -2.0
H -4.1 -1.3 -1.8
H -2.7 -3.2 -0.8
H -0.4 -2.7 -0.1

Saddle point (Å), 32.8 kcal/mol above the start
O 0.3 0.4 1.7
C 1.3 -0.1 1.0
C 2.6 0.2 1.2
C 2.6 2.2 1.1
O 3.5 2.5 0.4
O 1.7 2.6 1.8
O 0.9 -0.8 -0.0
C -0.4 -0.8 -0.5
C -0.9 0.4 -1.0
C -2.2 0.4 -1.5
C -2.9 -0.8 -1.5
C -2.4 -2.0 -1.1
C -1.1 -2.0 -0.5
H 2.9 0.3 2.2
H 3.3 -0.2 0.5
H 0.7 1.3 2.1
H -0.3 1.3 -0.9
H -2.6 1.3 -1.8
H -3.9 -0.8 -2.0
H -2.9 -2.9 -1.1
H -0.6 -2.9 -0.2

Product (Å), +14.5 kcal/mol from the start
O 0.4 0.1 2.1
C 1.4 -0.3 1.3
C 2.6 0.2 1.3
C 1.1 3.2 1.1
O 1.1 3.4 -0.0
O 1.1 3.0 2.2
O 1.0 -1.3 0.5
C -0.2 -1.1 -0.3
C -0.4 0.1 -0.9
C -1.5 0.3 -1.7
C -2.4 -0.8 -1.9
C -2.1 -2.0 -1.3
C -1.0 -2.2 -0.5
H 3.0 0.9 2.0
H 3.3 -0.2 0.5
H 0.7 0.8 2.6
H 0.3 1.0 -0.7
H -1.7 1.3 -2.2
H -3.2 -0.6 -2.6
H -2.8 -2.8 -1.5
H -0.8 -3.1 -0.0

Bond lengths, start to saddle to product (Å; atoms in order): C3-C4 1.53, 1.93, 3.42; O6-H16 0.98, 1.62, 2.22; O1-H16 1.78, 1.00, 0.96


CC(=O)CO.[Br-] → C=O.CC=O.[Br-] (loss of formaldehyde)

Start (Å)
C 0.0 0.6 0.5
C 1.0 -0.4 1.0
O -0.0 1.7 0.8
C -1.0 0.1 -0.6
O -1.8 1.1 -0.9
H 1.5 -1.0 0.2
H 1.7 0.1 1.7
H 0.4 -1.2 1.6
H -0.4 -0.3 -1.4
H -1.5 -0.8 -0.2
H -1.5 1.9 -0.4
Br 1.5 -2.3 -2.0

Saddle point (Å), 74.6 kcal/mol above the start
C -0.1 -0.6 -0.4
C -1.2 0.3 -0.7
O -0.0 -1.8 -0.9
C 1.5 0.3 -0.0
O 2.5 -0.4 0.2
H -1.6 0.1 -1.7
H -2.0 0.1 0.1
H -0.9 1.4 -0.6
H 1.1 1.1 0.7
H 1.3 0.6 -1.1
H 0.1 -0.6 1.2
Br -0.3 -0.8 2.7

Product (Å), +20.0 kcal/mol from the start
C -1.2 -1.2 -1.3
C -2.2 -0.2 -1.1
O -1.0 -1.9 -2.4
C 3.2 1.0 1.5
O 4.4 1.1 1.4
H -2.8 -0.1 -2.0
H -2.8 -0.5 -0.3
H -1.8 0.7 -0.8
H 2.8 0.7 2.5
H 2.5 1.1 0.7
H -0.5 -1.4 -0.5
Br -0.2 0.4 1.8

Changing bonds at start, saddle and product (Å; atoms numbered as listed): C1-C4 1.51, 1.81, 5.68; O5-H11 0.97, 2.58, 5.80; C1-H11 2.22, 1.54, 1.10